Lowest calculated barriers found (gas phase, no zero-point energy; products apart; machine-learned potential, ±0.7 kcal/mol)

Reactions of BC(=C)/C(Cl)=C/N(N)CC
  BC(=C)C(Cl)/C=N/N.C=C   reaction energy +16.9 kcal/mol, barrier 54.7 kcal/mol
  BC(=C)/C(Cl)=[C-]/N([NH3+])CC   reaction energy +63.5 kcal/mol, barrier 67.4 kcal/mol
  BC(=C)/C(Cl)=C/N=C\C.N   reaction energy -10.1 kcal/mol, barrier 77.4 kcal/mol